Computed reactions and barriers (electronic energies, gas phase; reactants and products apart)

CC(=O)[NH:1]CCBr.[CH2:2]=[PH:3] → CC(=O)[N:1](CCBr)[PH:3][CH3:2] (addition): broken N1–H4; formed N1–P3, H4–C2; activation energy 38.5 ± 0.6 kcal/mol   ΔE = -30.6 ± 0.6 kcal/mol

CC([NH:1]CCBr)=[O:2].[CH2:3]=[PH:4] → C/C(=[N:1]/CCBr)[O:2][PH:4][CH3:3] (addition): broken N1–H5; formed O2–P4, H5–C3; activation energy 39.9 ± 0.7 kcal/mol   ΔE = -16.6 ± 0.6 kcal/mol

C=[PH:3].C[C:1](NCCBr)=[O:2] → C=[P:3][O:2][CH:1](C)NCCBr (addition): broken P3–H4; formed C1–H4, O2–P3; activation energy 40.9 ± 0.6 kcal/mol   ΔE = -8.2 ± 0.6 kcal/mol

CC([NH:1]CCBr)=[O:2].[CH2:3]=[PH:4] → C/C(=[N:1]/CCBr)[O:2][CH2:3][PH2:4] (addition): broken N1–H5; formed O2–C3, H5–P4; activation energy 48.9 ± 0.6 kcal/mol   ΔE = 5.8 ± 0.6 kcal/mol

C1CC1C[CH2:1][Br:2].[CH2:3]=[PH:4] → C1CC1C[CH2:1][CH2:3][PH:4][Br:2] (two become one): broken C1–Br2; formed C1–C3, Br2–P4; activation energy 50.2 ± 0.7 kcal/mol   ΔE = -42.7 ± 0.6 kcal/mol

BrCC[CH:1]1CC1.[CH2:2]=[PH:3] → BrCC[C:1]1([CH2:2][PH2:3])CC1 (addition): broken C1–H4; formed C1–C2, H4–P3; activation energy 64.7 ± 0.7 kcal/mol   ΔE = -24.4 ± 0.6 kcal/mol

BrCC[CH:1]1CC1.[CH2:2]=[PH:3] → BrCC[C:1]1([PH:3][CH3:2])CC1 (addition): broken C1–H4; formed C1–P3, H4–C2; activation energy 66.7 ± 0.6 kcal/mol   ΔE = -30.7 ± 0.6 kcal/mol

BrC[CH2:1]C1CC1.[CH2:2]=[PH:3] → BrC[CH:1](C1CC1)[PH:3][CH3:2] (addition): broken C1–H4; formed C1–P3, H4–C2; activation energy 71.6 ± 0.6 kcal/mol   ΔE = -28.2 ± 0.6 kcal/mol

COC([CH2:1]CBr)=[O:2].[CH2:3]=[PH:4] → CO/C(=[CH:1]/CBr)[O:2][PH:4][CH3:3] (addition): broken C1–H5; formed O2–P4, H5–C3; activation energy 29.6 ± 0.7 kcal/mol   ΔE = -8.6 ± 0.6 kcal/mol

C[O:2][C:1](=O)CCBr.[CH2:3]=[PH:4] → C[O:2][PH:4][CH2:3][C:1](=O)CCBr (two become one): broken C1–O2; formed C1–C3, O2–P4; activation energy 37.4 ± 0.7 kcal/mol   ΔE = -23.4 ± 0.6 kcal/mol

C=[PH:3].CO[C:1](CCBr)=[O:2] → C=[P:3][O:2][CH:1](CCBr)OC (addition): broken P3–H4; formed C1–H4, O2–P3; activation energy 48.2 ± 0.6 kcal/mol   ΔE = -10.4 ± 0.6 kcal/mol

C=[PH:3].CO[C:1](CCBr)=[O:2] → C=[P:3][C:1](CCBr)(OC)[OH:2] (addition): broken P3–H4; formed C1–P3, O2–H4; activation energy 50.9 ± 0.6 kcal/mol   ΔE = 5.0 ± 0.6 kcal/mol

BrCCC(=[O:1])[O:2][CH3:3].[CH2:4]=[PH:5] → BrCCC([O:1][PH:5][CH2:4][CH3:3])=[O:2] (two become one): broken O2–C3; formed O1–P5, C3–C4; activation energy 55.7 ± 0.7 kcal/mol   ΔE = -42.1 ± 0.6 kcal/mol

COC(=O)[CH2:1]CBr.[CH2:2]=[PH:3] → COC(=O)[CH:1](CBr)[PH:3][CH3:2] (addition): broken C1–H4; formed C1–P3, H4–C2; activation energy 65.1 ± 0.7 kcal/mol   ΔE = -29.6 ± 0.6 kcal/mol

CO[c:2]1cc[c:1](C(C)Br)cc1.[CH2:3]=[PH:4] → CO[C@:2]12C=C[C@:1]([C@@H](C)Br)(C=C1)[PH:4][CH2:3]2 ([4+2] cycloaddition): formed C1–P4, C2–C3; activation energy 18.9 ± 1.0 kcal/mol   ΔE = -4.0 ± 0.9 kcal/mol

COc1ccc([CH:1](C)Br)[cH:2]c1.[CH2:3]=[PH:4] → COC1=C[CH:2]([CH2:3][PH2:4])/C(=[C:1](\C)Br)C=C1 (addition): broken C1–H5; formed C2–C3, H5–P4; activation energy 32.6 ± 0.9 kcal/mol   ΔE = 3.5 ± 0.9 kcal/mol

CC(Br)C[OH:1].[CH2:2]=[PH:3] → CC(Br)C[O:1][PH:3][CH3:2] (addition): broken O1–H4; formed O1–P3, H4–C2; activation energy 28.0 ± 0.5 kcal/mol   ΔE = -34.5 ± 0.5 kcal/mol

CC(Br)C[OH:1].[CH2:2]=[PH:3] → CC(Br)C[O:1][CH2:2][PH2:3] (addition): broken O1–H4; formed O1–C2, H4–P3; activation energy 40.1 ± 0.5 kcal/mol   ΔE = -11.8 ± 0.5 kcal/mol

OCC(Br)[CH3:1].[CH2:2]=[PH:3] → OCC(Br)[CH2:1][PH:3][CH3:2] (addition): broken C1–H4; formed C1–P3, H4–C2; activation energy 71.3 ± 0.5 kcal/mol   ΔE = -27.1 ± 0.5 kcal/mol

C=[PH:3].C[CH2:1][Br:2] → C=[PH:3]([CH2:1]C)[Br:2] (two become one): broken C1–Br2; formed C1–P3, Br2–P3; activation energy 38.6 ± 0.4 kcal/mol   ΔE = -18.8 ± 0.3 kcal/mol

C[CH2:1]Br.[CH2:2]=[PH:3] → C[CH:1](Br)[PH:3][CH3:2] (addition): broken C1–H4; formed C1–P3, H4–C2; activation energy 68.5 ± 0.4 kcal/mol   ΔE = -29.0 ± 0.3 kcal/mol

BrC[CH3:1].[CH2:2]=[PH:3] → BrC[CH2:1][PH:3][CH3:2] (addition): broken C1–H4; formed C1–P3, H4–C2; activation energy 70.7 ± 0.4 kcal/mol   ΔE = -27.9 ± 0.3 kcal/mol

BrCC[c:1]1cc[cH:2]s1.[CH2:3]=[PH:4] → BrCC[C@:1]12C=C[C@H:2](S1)[CH2:3][PH:4]2 ([4+2] cycloaddition): formed C1–P4, C2–C3; activation energy 17.2 ± 0.7 kcal/mol   ΔE = -16.7 ± 0.7 kcal/mol

BrC[CH2:1]c1scc[cH:2]1.[CH2:3]=[PH:4] → BrC/[CH:1]=C1\SC=C[CH:2]1[PH:4][CH3:3] (addition): broken C1–H5; formed C2–P4, H5–C3; activation energy 23.3 ± 0.7 kcal/mol   ΔE = -12.9 ± 0.7 kcal/mol

BrCC[c:1]1scc[cH:2]1.C=[PH:3] → C=[P:3][C@@H:2]1C=CS[C@H:1]1CCBr (addition): broken P3–H4; formed C1–H4, C2–P3; activation energy 42.4 ± 0.7 kcal/mol   ΔE = -5.7 ± 0.7 kcal/mol

BrCC[c:1]1scc[cH:2]1.C=[PH:3] → C=[P:3][C:1]1(CCBr)SC=C[CH2:2]1 (addition): broken P3–H4; formed C1–P3, C2–H4; activation energy 44.9 ± 0.7 kcal/mol   ΔE = -4.5 ± 0.7 kcal/mol

CC(Br)[C:1](C)=[CH2:2].[PH3:3] → CC(Br)[C:1](C)([CH3:2])[PH2:3] (addition): broken P3–H4; formed C1–P3, C2–H4; activation energy 42.8 ± 2.1 kcal/mol   ΔE = -22.9 ± 0.5 kcal/mol

CC(Br)[C:1](C)=[CH2:2].[PH3:3] → C[C@@H](Br)[C@H:1](C)[CH2:2][PH2:3] (addition): broken P3–H4; formed C1–H4, C2–P3; activation energy 50.4 ± 0.5 kcal/mol   ΔE = -21.8 ± 0.5 kcal/mol

BrCC[CH:1]=[O:2].c1c[nH:4]c[cH:3]1 → BrCC[C@H:1]([OH:2])[C@H:3]1C=C[N:4]=C1 (addition): broken N4–H5; formed C1–C3, O2–H5; activation energy 39.5 ± 0.7 kcal/mol   ΔE = 1.5 ± 0.7 kcal/mol

BrCC[CH:1]=[O:2].c1c[nH:4]c[cH:3]1 → BrCC[C@@H:1]([OH:2])[C@H:3]1C=C[N:4]=C1 (addition): broken N4–H5; formed C1–C3, O2–H5; activation energy 43.8 ± 0.7 kcal/mol   ΔE = 2.3 ± 0.7 kcal/mol

BrCC[CH:1]=[O:2].c1cc[nH:3]c1 → BrCC[CH:1]([OH:2])[n:3]1cccc1 (addition): broken N3–H4; formed C1–N3, O2–H4; activation energy 49.6 ± 0.7 kcal/mol   ΔE = -15.7 ± 0.7 kcal/mol

O=[CH:1]CCBr.c1c[cH:3][nH][cH:2]1 → O=[C:1](CCBr)[CH:3]1C=C[CH2:2]N1 (addition): broken C1–H4; formed C1–C3, H4–C2; activation energy 50.2 ± 0.8 kcal/mol   ΔE = -2.5 ± 0.7 kcal/mol

O=CC[CH2:1]Br.c1c[cH:3][nH][cH:2]1 → O=CC[C@@H:1](Br)[C@@H:3]1C=C[CH2:2]N1 (addition): broken C1–H4; formed C1–C3, H4–C2; activation energy 64.2 ± 0.7 kcal/mol   ΔE = 2.2 ± 0.7 kcal/mol

BrCC[CH:1]=[O:2].c1c[nH:4]c[cH:3]1 → BrCC[CH2:1][O:2][CH:3]1C=C[N:4]=C1 (addition): broken N4–H5; formed C1–H5, O2–C3; activation energy 69.5 ± 0.7 kcal/mol   ΔE = 16.0 ± 0.7 kcal/mol

CC(Br)[C:1](=O)[O:2]C.c1cc[nH:3]c1 → CC(Br)[C:1](=O)[n:3]1cccc1.C[OH:2] (exchange): broken C1–O2, N3–H4; formed C1–N3, O2–H4; activation energy 51.4 ± 0.8 kcal/mol   ΔE = 7.0 ± 0.8 kcal/mol

CO[C:1](C(C)Br)=[O:2].c1cc[nH:3]c1 → CO[C@:1]([C@@H](C)Br)([OH:2])[n:3]1cccc1 (addition): broken N3–H4; formed C1–N3, O2–H4; activation energy 52.7 ± 0.8 kcal/mol   ΔE = -1.6 ± 0.8 kcal/mol

CC(Br)[C:1](=O)[O:2]C.c1c[nH][cH:3]c1 → CC(Br)[C:1](=O)[c:3]1ccc[nH]1.C[OH:2] (exchange): broken C1–O2, C3–H4; formed C1–C3, O2–H4; activation energy 64.0 ± 0.9 kcal/mol   ΔE = 3.2 ± 0.8 kcal/mol

CO[C:1](C(C)Br)=[O:2].c1c[nH][cH:3]c1 → CO[C@:1]([C@@H](C)Br)([OH:2])[c:3]1ccc[nH]1 (addition): broken C3–H4; formed C1–C3, O2–H4; activation energy 66.4 ± 0.8 kcal/mol   ΔE = -0.3 ± 0.8 kcal/mol

CC(Br)[CH:1]=[O:2].c1c[cH:4][nH][cH:3]1 → C[C@H](Br)[C@@H:1]1[O:2][C@@H:3]2C=C[C@H:4]1N2 ([4+2] cycloaddition): formed C1–C4, O2–C3; activation energy 23.2 ± 0.7 kcal/mol   ΔE = 9.0 ± 0.7 kcal/mol

CC(Br)[CH:1]=[O:2].c1c[nH:4]c[cH:3]1 → C[C@H](Br)[C@@H:1]([OH:2])[C@H:3]1C=C[N:4]=C1 (addition): broken N4–H5; formed C1–C3, O2–H5; activation energy 42.4 ± 0.7 kcal/mol   ΔE = 0.4 ± 0.7 kcal/mol

C[CH:1](C=O)[Br:2].c1c[nH][cH:3]c1 → C[CH:1](C=O)[c:3]1ccc[nH]1.[BrH:2] (exchange): broken C1–Br2, C3–H4; formed C1–C3, Br2–H4; activation energy 48.0 ± 0.7 kcal/mol   ΔE = -6.4 ± 0.7 kcal/mol

CC(Br)[CH:1]=O.c1c[cH:3][nH][cH:2]1 → C[C@H](Br)[C:1](=O)[C@@H:2]1C=C[CH2:3]N1 (addition): broken C1–H4; formed C1–C2, H4–C3; activation energy 48.7 ± 0.7 kcal/mol   ΔE = -0.1 ± 0.7 kcal/mol

C[CH:1](Br)C=O.c1c[cH:3][nH][cH:2]1 → C[C@:1](Br)(C=O)[C@H:3]1C=C[CH2:2]N1 (addition): broken C1–H4; formed C1–C3, H4–C2; activation energy 62.9 ± 0.7 kcal/mol   ΔE = 0.5 ± 0.7 kcal/mol

BrCCC[CH:1]=[CH2:2].c1c[cH:4][nH][cH:3]1 → BrCCC[C@H:1]1[CH2:2][C@@H:4]2C=C[C@H:3]1N2 ([4+2] cycloaddition): formed C1–C3, C2–C4; activation energy 34.3 ± 0.8 kcal/mol   ΔE = -4.4 ± 0.8 kcal/mol

BrCCC[CH:1]=[CH2:2].c1c[nH:4]c[cH:3]1 → BrCCC[CH2:1][CH2:2][CH:3]1C=C[N:4]=C1 (addition): broken N4–H5; formed C1–H5, C2–C3; activation energy 51.2 ± 0.8 kcal/mol   ΔE = -6.2 ± 0.8 kcal/mol

C=[CH:1]CCCBr.c1c[cH:3][nH][cH:2]1 → C=[C:1](CCCBr)[CH:3]1C=C[CH2:2]N1 (addition): broken C1–H4; formed C1–C3, H4–C2; activation energy 62.7 ± 0.8 kcal/mol   ΔE = 4.6 ± 0.8 kcal/mol

C=CCC[CH2:1]Br.c1c[cH:3][nH][cH:2]1 → C=CCC[C@@H:1](Br)[C@@H:3]1C=C[CH2:2]N1 (addition): broken C1–H4; formed C1–C3, H4–C2; activation energy 66.2 ± 0.8 kcal/mol   ΔE = 3.2 ± 0.8 kcal/mol

BrC[CH2:1]C[CH:2]=[CH2:3].c1c[cH:4][cH:5][nH]1 → BrC[C@@H:1]1C[CH2:2][CH2:3][C@H:4]2C=CN[C@@H:5]12 (two become one): broken C1–H6; formed C1–C5, C2–H6, C3–C4; activation energy 101.7 ± 0.8 kcal/mol   ΔE = -20.1 ± 0.8 kcal/mol